Computed reactions, easiest found (gas phase, electronic energies; reactants and products apart; closed-shell steps only)

product, barrier, reaction energy (eV)

C=CC1NC1=S.OC#COCS
C[C@@H](C(=C=O)OCS)[C@H]1NC1=S	0.52 ± 0.04	-2.52 ± 0.04
C[C@@H](C(=C=O)OCS)[C@@H]1NC1=S	0.67 ± 0.04	-2.50 ± 0.04
O=C=C(CCC1NC1=S)OCS	0.71 ± 0.04	-2.39 ± 0.04

C[C@@H]1C[C@@H]([C@@H](C)S)C[C@@H]1Cl
C[C@H]1C=C[C@H]([C@@H](C)S)C1.Cl	2.55 ± 0.03	0.82 ± 0.03
C[C@@H](S)[C@H]1CC[C@](C)(Cl)C1	2.68 ± 0.03	-0.11 ± 0.03
C=C[C@@H]1C[C@@H](C)[C@@H](Cl)C1.S	3.02 ± 0.03	0.97 ± 0.03
C.C[C@@H]1C[C@@H](C=S)C[C@@H]1Cl	3.95 ± 0.09	0.86 ± 0.03

CCC(OC)(SNC)C(C)=O
C/C=C(/SNC)C(C)=O.CO	3.13 ± 0.03	0.78 ± 0.03
CC[C@@]1(OC)SNC[C@]1(C)O	3.45 ± 0.03	-0.31 ± 0.03
C=O.CC[C@@]1(SNC)O[C@@H]1C	3.55 ± 0.04	1.50 ± 0.03
CC[C@@]1(SNC)OC[C@]1(C)O	4.01 ± 0.03	0.29 ± 0.03

C=C1COC(OCO)=N1
C=C1COC(=O)N1.C=O	0.72 ± 0.03	0.15 ± 0.03
C=C1COC(=O)N1CO	2.11 ± 0.03	-0.75 ± 0.03
C=C1COC(O)=N1.C=O	2.22 ± 0.03	0.80 ± 0.03
O=C(N=C1CC1)OCO	2.32 ± 0.03	1.00 ± 0.03

CCP(Br)C(C)(N)CS
CCP(Br)CC(C)(N)S	2.46 ± 0.03	-0.07 ± 0.03
Br.C/C=P\C(C)(N)CS	2.60 ± 0.03	1.93 ± 0.03
C=S.CCP(Br)C(C)N	3.35 ± 0.03	1.26 ± 0.03
C.CCP(Br)C(=N)CS	3.59 ± 0.09	0.71 ± 0.03

OC1(F)C=CN=CC1
F.O=C1C=CN=CC1	1.58 ± 0.02	0.21 ± 0.02
F.Oc1ccncc1	1.75 ± 0.02	-0.66 ± 0.02
OC1=CC=NC(F)C1	1.80 ± 0.02	-0.05 ± 0.02
OC1CC(F)=CC=N1	2.34 ± 0.02	0.13 ± 0.02
Fc1ccncc1.O	2.42 ± 0.02	-0.48 ± 0.03
O[C@]1(F)[C@@H]2C=NC[C@@H]21	2.54 ± 0.02	0.68 ± 0.02
F[C@@]12CCN=C[C@@H]1O2	2.99 ± 0.03	0.76 ± 0.02
C/C=N\C=C/C(=O)F	3.82 ± 0.02	-0.06 ± 0.02